Easiest computed reactions found for C=C(C)/C=C/C=O, by partner (gas phase, electronic energies; relative to the pair in contact; products in contact; closed-shell steps only; from a machine-learned potential, ±0.6 kcal/mol)

| partner | products | barrier (kcal/mol) | reaction energy (kcal/mol) |
|---|---|---|---|
| acetaldehyde enolate | C=COC(/C=C/[O-])C(=C)C | 7 | +4 |
| borohydride | B.C=C(C)C/C=C\[O-] | 7 | +4 |
| fluoride | C/C(=C\C=C/[O-])CF | 8 | -8 |
| bromide | C=C=C/C=C/[O-].CBr | 98 | +59 |
| chloride | C=C=C/C=C/[O-].CCl | 99 | +52 |